Calculated reactions (electronic energies, gas phase; closed-shell steps only; from a machine-learned potential)

CC(=O)NC(c1ccccc1)C1CCC1
→ C.O=C=NC(c1ccccc1)C1CCC1: Ea = 85.9 ± 1.1 kcal/mol  (loss of methane)

---

C=CCC(SC)c1ccccc1
→ C=CC/C=C1\C=CC=CC1.C=S: Ea = 61.3 ± 0.9 kcal/mol
→ CS[C@@H]1C[C@H]2C[C@@H]3C=C[C@H]2C=C31: Ea = 75.0 ± 0.9 kcal/mol

---

C=CC(C(=O)O)c1ccccc1
→ C=C[C@]1(C(=O)O)[C@@H]2C=CC=C[C@@H]21: Ea = 70.8 ± 2.1 kcal/mol
→ O=C(O)[C@@H]1[C@H]2C[C@H]3C=C[C@]21C=C3: Ea = 71.4 ± 0.5 kcal/mol
→ C=CCc1ccccc1.O=C=O: Ea = 74.7 ± 0.5 kcal/mol  (loss of carbon dioxide)
→ O=C1OCCC1c1ccccc1: Ea = 83.4 ± 0.5 kcal/mol
→ O=C(O)[C@@H]1CC[C@@H]2C=C=C1C=C2: Ea = 122.5 ± 0.5 kcal/mol
→ C=CC1=C(O)OC2CC=CC=C12: Ea = 130.2 ± 0.7 kcal/mol